Calculated reactions (electronic energies, gas phase; closed-shell steps only)

C=CCC1(C=S)CC1
* C=CCC(C=C)C=S, activation energy 54.0 ± 2.1 kcal/mol
* C1=CC2(CC2)CSC1, activation energy 55.3 ± 0.6 kcal/mol

C=NC(=N)[C@](C)(F)[C@@H](Cl)CO
* C=N[C@]1(N)OC[C@H](Cl)[C@@]1(C)F, activation energy 41.4 ± 0.8 kcal/mol
* C=N.C[C@](F)(C#N)[C@@H](Cl)CO, activation energy 58.9 ± 0.8 kcal/mol
* C=NC(=N)C(=C)C(Cl)CO.F, activation energy 59.7 ± 0.8 kcal/mol
* C=NC(=N)C(C)(F)/C=C/O.Cl, activation energy 66.2 ± 0.8 kcal/mol
* C=NC(=N)C(C)(F)C(=C)Cl.O, activation energy 71.7 ± 0.8 kcal/mol
* C#N.C[C@](F)(C=N)[C@@H](Cl)CO, activation energy 93.9 ± 0.8 kcal/mol
* C=NC(=N)C(C)(F)CCl.C=O, activation energy 100.8 ± 0.8 kcal/mol
* C=NC#N.C[C@@H](F)[C@@H](Cl)CO, activation energy 103.8 ± 0.8 kcal/mol

C=C(CC)ON(S)PCl
* CCC(C)=O.S/N=P/Cl, activation energy 22.0 ± 0.6 kcal/mol
* C=C(O)CC.S=NPCl, activation energy 48.8 ± 0.6 kcal/mol

N#Cc1ccc(CC([SiH3])CC=O)cc1
* N#CC1=C[C@H]2[SiH2][C@@H](CC=O)CC2=CC1, activation energy 64.9 ± 1.0 kcal/mol
* N#CC1=CCC2=C[C@H]1[SiH2][C@H](CC=O)C2, activation energy 72.8 ± 1.0 kcal/mol

CC1=CCN(C)C(C)=C1CF
* C=C/C(C)=C(CF)\C(C)=N\C, activation energy 36.8 ± 0.8 kcal/mol
* CC1=C(CF)C(C)N(C)C=C1, activation energy 52.9 ± 0.8 kcal/mol
* CC1=NCC(C)C(C)=C1CF, activation energy 59.9 ± 0.8 kcal/mol
* C=[N+]1CCC(C)=C(CF)[C-]1C, activation energy 67.2 ± 2.1 kcal/mol
* CC1=C(CF)[C@]2(C)[C@H](C1)N2C, activation energy 75.1 ± 0.8 kcal/mol
* C=C1C(CF)=C(C)CCN1C, activation energy 75.5 ± 0.8 kcal/mol
* CC1=C(CF)[C-](C)[N+](C)=CC1, activation energy 78.3 ± 2.2 kcal/mol
* CC1=CCN(C)[C@H]2C[C@@]12CF, activation energy 78.3 ± 2.2 kcal/mol

O=CCC(Cc1ccco1)C1CC1
* O=C[C@H]1[C@H](C2CC2)C[C@@]12C=CCO2, activation energy 71.4 ± 0.5 kcal/mol
* C=CCC(CC=O)Cc1ccco1, activation energy 73.0 ± 2.1 kcal/mol
* C=C(C)C(CC=O)Cc1ccco1, activation energy 76.0 ± 2.1 kcal/mol